Ring closure (ring of 4), calculated barrier and reaction energy (electronic energies, gas phase; closed-shell steps only; from a machine-learned potential)

(barrier, reaction energy; kcal/mol)
NCO/C=C1/C=CC=[S+]1 | c1csc(C2[NH2+]CO2)c1 | 22.0 ± 0.6 | 18.6 ± 0.6
C=C(C)OC(=C)/N=C/C | C=C(C)OC1=NC(C)C1 | 36.6 ± 0.6 | 0.1 ± 0.6
C/N=C(\C)C(C)=C=COC | CO/C=C1\C(C)=C(C)N1C | 42.0 ± 0.7 | 5.8 ± 0.7
C=CC(=C)C(C)C(=O)F | CC(C(=O)F)C1=CCC1 | 44.3 ± 0.7 | 7.8 ± 0.6
C/C=C(\Cl)C(C)=N | CC1=C(Cl)C(C)N1 | 45.0 ± 0.5 | 16.1 ± 0.5
C=C1O[C@@H](C)[C@H](C)C1=S | C[C@@H]1OC2=C(SC2)[C@H]1C | 46.3 ± 2.1 | 24.0 ± 0.7
C=C/N=C(\Cl)OC(C)C#N | C[C@@H](C#N)O[C@]1(Cl)CC=N1 | 48.3 ± 0.7 | 12.8 ± 0.7
COC(C=N)=C(N)N | COC1=CNC1(N)N | 48.5 ± 0.6 | 26.2 ± 0.6
C=C(C)/C(C)=C(\N)P | CC1=C(C)C(N)(P)C1 | 50.1 ± 0.6 | 7.1 ± 0.6
NCC=C1CC1 | [CH-]1C[NH2+]C12CC2 | 70.5 ± 0.4 | 68.3 ± 0.4